Calculated reactions and barriers (gas phase, no zero-point energy; products apart; machine-learned potential)

reactant: C1OC[C:1]2(O1)[CH2:2][O:3]2
product: C1OC[CH:1]([CH:2]=[O:3])O1
bonds: broken C1–O3, C2–H4; formed C1–H4
reaction energy: -15 ± 1 kcal/mol
barrier: 46 ± 1 kcal/mol

reactant: C1OC[C:1]2(O1)[CH2:2][O:3]2
product: C1OC[C:1]O1.[CH2:2]=[O:3]
bonds: broken C1–C2, C1–O3
reaction energy: 51 ± 1 kcal/mol
barrier: 49 ± 1 kcal/mol

reactant: C1OC[O:4][C:1]12[CH2:2][O:3]2
product: C1OC[O:4][CH2:2][C:1]1=[O:3]
bonds: broken C1–O4, C2–O3; formed C2–O4
reaction energy: -19 ± 1 kcal/mol
barrier: 57 ± 1 kcal/mol

reactant: C1O[CH2:1][C:2]2(C[O:3]2)O1
product: C1O[CH:1]=[C:2](C[OH:3])O1
bonds: broken C1–H4, C2–O3; formed O3–H4
reaction energy: -7 ± 1 kcal/mol
barrier: 59 ± 1 kcal/mol

reactant: C1[C:4]2(O[CH2:1][O:2][CH2:3]2)[O:5]1
product: C([C:4](O[CH:1]=[O:2])=[CH2:3])[OH:5]
bonds: broken C1–H6, O2–C3, C4–O5; formed O5–H6
reaction energy: -24 ± 1 kcal/mol
barrier: 73 ± 2 kcal/mol

reactant: O1[C:4]2([CH2:3][O:2][CH2:1][O:6]2)[CH2:5]1
product: O1[C:4](=[O:6])[CH2:3][CH2:5]1.[CH2:1]=[O:2]
bonds: broken C1–O6, O2–C3, C4–C5; formed C3–C5
reaction energy: -9 ± 1 kcal/mol
barrier: 78 ± 1 kcal/mol

reactant: CSC(C)(C)[N:1]1C=C[S:2]1
product: CSC(C)(C)/[N:1]=C/C=[S:2]
bonds: broken N1–S2
reaction energy: -16 ± 1 kcal/mol
barrier: 22 ± 2 kcal/mol

reactant: CSC(C)(C)[N:1]1C=C[S:2]1
product: CSC(C)(C)/[N:1]=C\C=[S:2]
bonds: broken N1–S2
reaction energy: -9 ± 1 kcal/mol
barrier: 38 ± 2 kcal/mol

reactant: CS[C:1](C)(C)[N:2]1[CH:3]=C[S:4]1
product: CS[C:1](C)(C)[S:4]12=C[CH:3]1[N:2]=2
bonds: broken C1–N2; formed C1–S4, C3–S4
reaction energy: 28 ± 1 kcal/mol
barrier: 53 ± 1 kcal/mol